Easiest reactions found, calculated (gas phase, no zero-point energy; products apart; closed-shell steps only; ±0.02 eV)

Start: CC(=O)C/C=N/O
  CC(=O)/C=C/NO   activation energy 2.66 eV, energy change 0.32 eV  ([1,3] hydrogen shift)
  C=C=O.C=CNO   activation energy 2.68 eV, energy change 1.77 eV  (loss of ketene)
  CC(=O)CC#N.O   activation energy 2.69 eV, energy change -1.33 eV  (loss of water)
  C/C(O)=C\C=N\O   activation energy 2.70 eV, energy change 0.23 eV  ([1,3] hydrogen shift)
  C=C1CC(NO)O1   activation energy 2.73 eV, energy change 1.24 eV
  C/C(O)=C/C=N/O   activation energy 2.85 eV, energy change -0.04 eV  ([1,3] hydrogen shift)
  C=C(O)C/C=N/O   activation energy 3.00 eV, energy change 0.47 eV  ([1,3] hydrogen shift)
  CC(=O)CCN=O   activation energy 3.26 eV, energy change 0.59 eV  ([1,3] hydrogen shift)

* * *

Start: C/C(=N/O)C(=O)O
  CC(=C=O)N=O.O   activation energy 2.12 eV, energy change 1.94 eV  (loss of water)
  CC1=NOC1(O)O   activation energy 2.31 eV, energy change 1.12 eV
  CC#N.O=C(O)O   activation energy 2.38 eV, energy change -1.59 eV
  C/C=N/O.O=C=O   activation energy 3.17 eV, energy change -0.30 eV  (loss of carbon dioxide)
  CC(N=O)C(=O)O   activation energy 3.25 eV, energy change 0.73 eV  ([1,3] hydrogen shift)